Easiest reactions found, calculated (gas phase, electronic energies; products apart; from a machine-learned potential, ±0.4 kcal/mol)

From CON1CC1=O
- C=O.CN=C=O: Ea = 20.9 kcal/mol; ΔE -61.3 kcal/mol  (loss of formaldehyde)
- C=NOC.[C-]#[O+]: Ea = 22.0 kcal/mol; ΔE -27.4 kcal/mol  (retro-[2+1] cycloaddition)
- C=O.OC1=NC1: Ea = 46.6 kcal/mol; ΔE -17.2 kcal/mol  (loss of formaldehyde)